Loss of hydrogen chloride, calculated (gas phase, electronic energies; products apart; closed-shell steps only)

(barrier, reaction energy; kJ/mol)
C[C@@H]1COCO[C@]1(N)Cl>>CC1COCOC1=N.Cl  72 ± 3  57 ± 3
N=C(Cl)Cc1ccc(N)cc1>>Cl.N#CCc1ccc(N)cc1  169 ± 3  19 ± 3
N=C1CN[C@@H](O)[C@@H](Cl)C1=S>>Cl.[NH2+]=C1CNC(=O)C=C1[S-]  289 ± 3  -28 ± 3
N=CCCCl>>C1=NCC1.Cl  367 ± 2  123 ± 1